[1,3] hydrogen shift, calculated (electronic energies, gas phase; closed-shell steps only)

(barrier, reaction energy; kJ/mol)
CCN(C)C(C)(C)S → CC[NH+](C)C(C)(C)[S-]: 118 ± 2, +64 ± 2
CNC(O)=C=C=O → C/N=C(\O)C=C=O: 197 ± 2, -16 ± 2
CSN=C=C(O)CN1CC1 → CS/N=C\C(=O)CN1CC1: 215 ± 3, -80 ± 3
CC(=O)Nc1cccc([O-])c1 → CC(=O)Nc1[c-]c(O)ccc1: 218 ± 3, +120 ± 3
CCc1cccc([O-])c1 → CCc1[c-]c(O)ccc1: 233 ± 2, +152 ± 2
CC(=O)c1cccc([O-])c1 → CC(=O)c1cc[c-]c(O)c1: 235 ± 2, +154 ± 2
NCc1cccc([O-])c1 → NCc1cc[c-]c(O)c1: 237 ± 3, +160 ± 3
CCc1cccc([O-])c1 → CCc1cc[c-]c(O)c1: 237 ± 2, +160 ± 2
[O-]c1cccc(C2CC2)c1 → Oc1[c-]ccc(C2CC2)c1: 239 ± 2, +161 ± 2
CS(=O)(=O)c1cccc([O-])c1 → C=S(=O)(O)c1cccc([O-])c1: 257 ± 3, +203 ± 3
CNC(=O)C=C(C)C → CNC(O)=C=C(C)C: 289 ± 2, +170 ± 2
CCC/C=C(/N)CCC → CCC/[C-]=C(/[NH3+])CCC: 304 ± 3, +290 ± 3
N=C1CC(=O)N=C1F → N=C1C=C(O)N=C1F: 307 ± 2, +47 ± 2
C/C=C(\C)CC(=N)SC → C/C=C(C)/C=C(/N)SC: 355 ± 3, +35 ± 3
CCSC(C)(C)C(C)=N → C=C(N)C(C)(C)SCC: 389 ± 3, +17 ± 3